Computed reactions, easiest found (gas phase, electronic energies; products apart; machine-learned potential)

Start: CC#CC(C)=C=CC
→ C=CC1=C(C)C/1=C\C: barrier 219 ± 2 kJ/mol, energy change 31 ± 1 kJ/mol
→ C=C=C1C(C)=C1CC: barrier 241 ± 2 kJ/mol, energy change 95 ± 1 kJ/mol
→ C=C/C=C(/C)C#CC: barrier 292 ± 1 kJ/mol, energy change -68 ± 1 kJ/mol

---

Start: CC1(C)OC(=O)/C1=C\N
→ CC1(C)OC(O)=C1C=N: barrier 109 ± 3 kJ/mol, energy change 100 ± 3 kJ/mol
→ CC(C)=C(C=N)C(=O)O: barrier 137 ± 3 kJ/mol, energy change -20 ± 3 kJ/mol
→ CC(C)=O.NC=C=C=O: barrier 261 ± 3 kJ/mol, energy change 146 ± 3 kJ/mol
→ CC1(C)O/C1=C\N.[C-]#[O+]: barrier 370 ± 9 kJ/mol, energy change 176 ± 3 kJ/mol

---

Start: C=C=C1[C@H](Cl)[C@@]12CB(N)S2
→ NB1CC#CC(Cl)C(=S)C1: barrier 131 ± 3 kJ/mol, energy change -29 ± 3 kJ/mol
→ C=C=C1C(=S)CB(N)C1Cl: barrier 205 ± 3 kJ/mol, energy change -90 ± 3 kJ/mol
→ C=C1SB(N)CC2=C1C2Cl: barrier 211 ± 9 kJ/mol, energy change -76 ± 3 kJ/mol
→ C=C=CC(Cl)C1=CB(N)S1: barrier 249 ± 9 kJ/mol, energy change -53 ± 3 kJ/mol
→ C=C=C1[C@H](Cl)[C@@]1(S)CB=N: barrier 292 ± 3 kJ/mol, energy change 127 ± 3 kJ/mol